Calculated reactions, lowest barriers found (gas phase, no zero-point energy; reactants and products apart; closed-shell steps only)

# CP1O[C@@H](Br)[C@H]1C(=O)Br
→ CP(Br)C(C=O)C(=O)Br: barrier 1.04 ± 0.03 eV   energy change -0.67 ± 0.03 eV
→ Br.CP1OC(Br)C1=C=O: barrier 1.70 ± 0.03 eV   energy change 1.10 ± 0.03 eV  (loss of hydrogen bromide)
→ CP=O.O=C(Br)/C=C\Br: barrier 1.95 ± 0.03 eV   energy change 0.78 ± 0.03 eV  (retro-[2+2] cycloaddition)
→ CP(Br)O/C=C/C(=O)Br: barrier 2.05 ± 0.03 eV   energy change -0.94 ± 0.03 eV
→ CP1OC(Br)=CC(Br)O1: barrier 2.09 ± 0.03 eV   energy change -0.58 ± 0.03 eV  ([1,3] shift of a group)
→ C/P=C/C(=O)Br.O=CBr: barrier 2.11 ± 0.03 eV   energy change 0.98 ± 0.03 eV  (retro-[2+2] cycloaddition)

# C=CC=C.CS/C=C\CCl
→ CS[C@@H]1CC=CC[C@@H]1CCl: barrier 1.03 ± 0.03 eV   energy change -1.90 ± 0.03 eV  ([4+2] cycloaddition)

# OB(O)/C=C/CCl.c1ccoc1
→ OB(O)[C@@H]1[C@@H](CCl)[C@H]2C=C[C@@H]1O2: barrier 0.99 ± 0.04 eV   energy change -0.64 ± 0.04 eV  ([4+2] cycloaddition)
→ OB(O)[C@@H]1[C@@H](CCl)[C@@H]2C=C[C@H]1O2: barrier 1.00 ± 0.04 eV   energy change -0.44 ± 0.04 eV  ([4+2] cycloaddition)
→ OB(O)[C@@H](/C=C/Cl)[C@H]1C=COC1: barrier 1.94 ± 0.04 eV   energy change 0.00 ± 0.04 eV  (addition)
→ OB(O)[C@@H](/C=C/Cl)[C@@H]1CC=CO1: barrier 1.98 ± 0.04 eV   energy change -0.26 ± 0.04 eV  (addition)
→ OB(O)/C=C/[C@@H](Cl)[C@@H]1C=COC1: barrier 2.43 ± 0.09 eV   energy change -0.22 ± 0.04 eV  (addition)
→ OB(/C=C/CCl)OC1C=COC1: barrier 2.50 ± 0.04 eV   energy change 0.16 ± 0.04 eV  (addition)
→ OB(O)[C@@H]1[C@@H](CCl)[C@@H]2C=CO[C@@H]21: barrier 3.24 ± 0.04 eV   energy change -0.38 ± 0.04 eV  ([2+2] cycloaddition)
→ OB(O)CC(CCl)c1ccco1: barrier 3.66 ± 0.04 eV   energy change -1.16 ± 0.04 eV  (addition)

# CP(C)/C=C/CCl.O
→ CP(C)CC(O)CCl: barrier 2.31 ± 0.02 eV   energy change -0.63 ± 0.02 eV  (addition)
→ CP(C)C(O)CCCl: barrier 2.44 ± 0.02 eV   energy change -0.48 ± 0.02 eV  (addition)

# C[C@@H]1[C@H](F)OC[C@@H]1N
→ C[C@H]1C=CO[C@H]1F.N: barrier 3.10 ± 0.02 eV   energy change 0.65 ± 0.02 eV  (loss of ammonia)
→ C[C@H](C=O)[C@@H](N)CF: barrier 3.52 ± 0.02 eV   energy change 0.33 ± 0.02 eV
→ C=C(N)[C@H](C)[C@@H](O)F: barrier 3.83 ± 0.02 eV   energy change 0.03 ± 0.02 eV
→ C[C@H](N)[C@H](C)C(=O)F: barrier 3.91 ± 0.09 eV   energy change -0.56 ± 0.02 eV
→ CO[C@@H](F)[C@@H](C)C=N: barrier 4.54 ± 0.02 eV   energy change 0.65 ± 0.02 eV

# C=CC(=C)C.ClC/C=C/c1cccs1
→ CC1=CC[C@@H](c2cccs2)[C@H](CCl)C1: barrier 0.92 ± 0.04 eV   energy change -1.87 ± 0.04 eV  ([4+2] cycloaddition)

# N[C@@H]1C[C@@]1(S)C(F)(Br)Br
→ N=CCC(S)C(F)(Br)Br: barrier 2.23 ± 0.03 eV   energy change -0.36 ± 0.03 eV
→ CC(N)C(=S)C(F)(Br)Br: barrier 2.69 ± 0.03 eV   energy change -0.29 ± 0.03 eV
→ [NH3+][C@@H]1[CH-][C@@]1(S)C(F)(Br)Br: barrier 2.99 ± 0.03 eV   energy change 2.71 ± 0.03 eV  ([1,3] hydrogen shift)

# ClC/C=C/C1CC1.Oc1ccccc1
→ OC1=C[C@@H]2C=C[C@H]1[C@@H](CCl)[C@@H]2C1CC1: barrier 1.73 ± 0.04 eV   energy change 0.08 ± 0.04 eV  ([4+2] cycloaddition)

# CN(C)OOO.O[C@@]12N[C@@H]1[SiH2]2
→ CN(C)OOO.NC=[SiH2].[C-]#[O+]: barrier 1.01 ± 0.03 eV   energy change -0.85 ± 0.03 eV  (loss of carbon monoxide)

# BO.CC(C)(C)/C=C/CCl
→ CC(C)(C)C(BO)CCCl: barrier 0.80 ± 0.03 eV   energy change -1.27 ± 0.03 eV  (addition)
→ CC(C)(/C=C/CCl)CBO.[H][H]: barrier 2.00 ± 0.03 eV   energy change 0.17 ± 0.03 eV
→ BOC(CCl)CC(C)(C)C: barrier 2.31 ± 0.03 eV   energy change -0.61 ± 0.03 eV  (addition)
→ BO/C=C/CCl.CC(C)C: barrier 4.26 ± 0.03 eV   energy change 0.47 ± 0.03 eV

# CC#C/C=C/CCl.CC(=O)O
→ CC(=O)O/C(C)=C/C=C/CCl: barrier 1.42 ± 0.03 eV   energy change -1.13 ± 0.03 eV  (addition)
→ C=C(O)O/C(C)=C/C=C/CCl: barrier 2.04 ± 0.03 eV   energy change -0.04 ± 0.03 eV  (addition)
→ CC1=C=C[C@@H](CCl)[C@@](C)(O)O1: barrier 2.09 ± 0.03 eV   energy change 0.74 ± 0.03 eV  ([4+2] cycloaddition)
→ CC1=C=C[C@@H](CCl)O[C@@]1(C)O: barrier 2.12 ± 0.03 eV   energy change 0.92 ± 0.03 eV  ([4+2] cycloaddition)

# Nc1ccc(/C=C/CCl)cc1.P
→ NC1=CC(P)/C(=C\CCCl)C=C1: barrier 1.57 ± 0.09 eV   energy change 0.26 ± 0.04 eV  (addition)